Computed reactions and their energies (gas phase, no zero-point energy; machine-learned potential, ±0.6 kcal/mol)

From C=C(F)/N=C(/C)CC
  C/C=C(C)/N=C(\C)F   ΔE = -7.1 kcal/mol  ([1,5] hydrogen shift)